Calculated reactions, lowest barriers found (gas phase, no zero-point energy; from a machine-learned potential, ±0.03 eV)

**O[C@]12N=C[C@H]1[C@@H]2C(Br)=C=S**
- OC1=NC=CC1C(Br)=C=S: ΔE = -2.38 eV; Ea = 0.60 eV